Lowest calculated barriers found (gas phase, no zero-point energy; reactants and products apart; closed-shell steps only)

Reactions of N#CCC(CN)Cc1ccco1
* N=C1CC(Cc2ccco2)CN1, barrier 68.1 ± 0.8 kcal/mol; ΔE = -4.2 ± 0.8 kcal/mol
* N#CCC(/C=C1/C=CCO1)CN, barrier 90.9 ± 0.8 kcal/mol; ΔE = +16.4 ± 0.8 kcal/mol

---

Reactions of CCCC/N=C(\C)C(C)=O
* C=CC.C=NC(C)C(C)=O, barrier 58.3 ± 0.7 kcal/mol; ΔE = +29.8 ± 0.7 kcal/mol
* C=NC(=C)C(C)=O.CCC, barrier 78.1 ± 2.1 kcal/mol; ΔE = +27.2 ± 0.7 kcal/mol

---

Reactions of C=CCCO.C=CO
* CC(CC=O)CCO, barrier 29.6 ± 0.3 kcal/mol; ΔE = -31.8 ± 0.3 kcal/mol
* O=CCCCCCO, barrier 30.6 ± 0.3 kcal/mol; ΔE = -30.6 ± 0.3 kcal/mol
* CC(O)C/C=C/CO, barrier 39.5 ± 0.3 kcal/mol; ΔE = -24.6 ± 0.3 kcal/mol

---

Reactions of CN(C(=N)S)C(=O)ON
* CN(C(=O)ON)C(N)=S, barrier 22.9 ± 0.6 kcal/mol; ΔE = -16.8 ± 0.6 kcal/mol
* C/N=C(/O)ON.N#CS, barrier 38.3 ± 0.7 kcal/mol; ΔE = +34.5 ± 0.6 kcal/mol
* CN1C(=O)ONC1(N)S, barrier 50.9 ± 0.6 kcal/mol; ΔE = -10.9 ± 0.6 kcal/mol